Addition: 15 computed examples (electronic energies, gas phase; relative to separate molecules; closed-shell steps only; machine-learned potential, ±0.04 eV)

(barrier, reaction energy; eV)
C/C(N)=C(\C)S.C=C(C)OC#N>>C=C(C)OC(=N)C(C)(S)C(C)=N  0.94  -1.03
FC#CC1=CC1.N[C@@H]1CS[C@H]1O>>O[C@@H]1SC[C@H]1[NH2+]/C(F)=[C-]\C1=CC1  0.67  0.38
CC#CCN=N.OC1(P)C=CC1>>C=C=C(CN=N)[C@H]1C[C@](O)(P)C1  1.24  -1.35
CC(O)C=C=S.CC1=NCC=C1>>C[C@@H](O)[C@@H](C=S)[C@]1(C)C=CC=N1  1.61  -0.84
C#C[C@@H]1O[C@@H]1N.OC1=CCSC1>>N[C@H]1O[C@H]1/C=C/[C@]1(O)C=CSC1  1.62  -1.66
C[SiH2]N1CN1.O=C/C=C/F>>C[SiH](O/C=C/CF)N1CN1  2.48  -1.99
C=N[C@@]12C[C@@H]1O2.NNC=C1CC1>>CN([C@@H](NN)C1=CC1)[C@@]12C[C@@H]1O2  1.89  0.07
C1=NO[C@@H]2C[C@H]12.C=C(F)NO>>O/N=C(/F)C[C@@H]1NO[C@@H]2C[C@H]12  1.17  -0.97
N=CCC=C=O.OC#CS>>O=C=CCCNC(O)=C=S  0.88  -1.37
C=NCC1CN1.COC1C=C1F>>CO[C@@H]1[C@H](F)[C@H]1C/N=C/[C@H]1CN1  1.14  -2.23
C=C(CCl)SC.CN/C=C/N=O>>CSC(CCl)CN(C)/C=C/N=O  2.31  -0.72
C#C/C(C)=C\F.CC(N)=O>>C=C(OC(C)=N)/C(C)=C\F  2.06  -0.66
CC1=C(F)P1O.NOC(O)F>>C[C@@]1(NO[C@@H](O)F)[C@@H](F)P1O  2.24  -0.96
CC(O)C(=N)Cl.CCP(S)CC>>CCP(CC)SN[C@@H](Cl)[C@H](C)O  3.17  -0.17
CCSC=O.CN(S)CCO>>CCSC(O)SN(C)CCO  1.57  -0.28